Calculated reactions, lowest barriers found (electronic energies, gas phase; from a machine-learned potential, ±3 kJ/mol)

reaction, reaction energy, barrier (kJ/mol)
CC1=C(O)SN/C1=C/Cl>>C/C(C(O)=S)=C1/NC1Cl,40,174